Calculated relative energies of isomers, kcal/mol (gas phase, no zero-point energy; best shapes found; ±0.6 kcal/mol)

CC1=NC=C([SiH3])CC1  0.0
C=C([SiH3])/C=N/C(=C)C  19.8
C=N/C(C)=C\C(=C)[SiH3]  26.4
C[C@]12[C@@H]3[C@@H]([SiH3])C[C@H]1N32  31.6
C=C([SiH3])C1NCC1=C  39.8
C/C([SiH3])=C\C1(C)C=N1  45.9
C=C([SiH3])[C@@H]1N2C[C@]12C  52.2
CC1=CN1/C=C(\C)[SiH3]  78.2

C[C@@H]1COCO[C@@]1(C)N  0.0
C=C(C)C(C)(N)OCO  12.5
CC1(C)NC1(C)OCO  21.6

CNC1NN=C(Cl)C1=O  0.0
C/N=C/C(=O)/C(Cl)=N\N  13.0
C=N/C=C(O)\C(Cl)=N/N  20.9
C/N=C/C(Cl)(C=O)N=N  25.4

CCC(=O)/C(=C/N)CN  0.0
CC/C(O)=C(/C=N)CN  6.2
CCC1(O)NC/C1=C\N  24.4
CC/C(O)=C1/CNC1N  28.1